Calculated reactions, lowest barriers found (electronic energies, gas phase; products apart)

Reactions of CC#CCC(C)(C)C(=O)Cl
  C=C=C(C)OC(Cl)=C(C)C   ΔE 1.29 ± 0.03 eV, Ea = 2.37 ± 0.03 eV  ([3,3] sigmatropic shift)
  CC1=C(Cl)CC(C)(C)C1=O   ΔE -1.37 ± 0.03 eV, Ea = 2.70 ± 0.03 eV
  CC1=C=CC(C)(C)C(Cl)O1   ΔE 1.50 ± 0.03 eV, Ea = 3.73 ± 0.03 eV
  CC1=C2CC(C)(C)C2(Cl)O1   ΔE 1.89 ± 0.03 eV, Ea = 3.73 ± 0.03 eV
  CC1=C=CC(C)(C)C1(O)Cl   ΔE 2.05 ± 0.03 eV, Ea = 4.01 ± 0.09 eV

---

Reactions of C/C(O)=C(\C(O)F)N(C)C=N
  C/C(O)=C(\C=O)N(C)C=N.F   ΔE 0.26 ± 0.03 eV, Ea = 1.66 ± 0.03 eV  (loss of hydrogen fluoride)
  C.CC(=O)/C(=N/C=N)C(O)F   ΔE 0.61 ± 0.03 eV, Ea = 3.12 ± 0.09 eV  (loss of methane)
  C/N=C(\C(C)=O)C(O)F.C=N   ΔE 1.07 ± 0.03 eV, Ea = 3.34 ± 0.03 eV